Isomers, calculated energies in kcal/mol (gas phase, electronic energies; best shapes found; machine-learned potential, ±0.6 kcal/mol)

isomer,energy
C=CNC(C)C(N)=S,0.0
C[C@H]1N[C@H](S)C=C1N,1.4
C[C@H]1N[C@H]2C[C@]1(N)S2,8.5

isomer,energy
O=CC1OC(=O)CS1,0.0
O=CCSC(=O)C=O,12.9
O=CC(=O)S/C=C\O,18.0
O=CC(=O)S/C=C/O,21.1
O=CCOC(=S)C=O,25.9
O=C=C1OC(O)CS1,34.2

isomer,energy
C[C@H]1OC(=O)N(Cl)[C@@H]1O,0.0
CC(C=O)OC(=O)NCl,10.5
CCOC(=O)N(Cl)C=O,13.9

isomer,energy
C[Si]1(F)CCCC1,0.0
C[C@H]1CC[Si@H](F)C1,11.2
C[C@H]1CC[Si@]1(C)F,18.1
CC/C=C\[SiH](C)F,23.4
C=CCC[SiH](C)F,24.7

isomer,energy
C=CC(C)(C)CC(C)=O,0.0
CC(=O)[C@H]1[C@H](C)C1(C)C,0.1
C=C(C)C(C)/C=C(/C)O,6.2
C=C(O)[C@H]1[C@H](C)C1(C)C,14.4
C[C@H]1[C@H]2[C@]1(C)C[C@@]2(C)O,19.4

isomer,energy
CC#C/C=C(/[O-])C#N,0.0
C=C=C1C=C([O-])C1=N,23.5
CC(=C=C[C-]=O)C#N,24.0
C[C-]=C=C=C(O)C#N,33.5
CC1=C=CC([O-])=C=N1,36.0

isomer,energy
CC(N)([O-])C[Si](C)(C)C,0.0
CC(N)(O)[CH-][Si](C)(C)C,12.3
[CH2-]C(N)(O)C[Si](C)(C)C,27.8

isomer,energy
C/C=C/C(C)(C)OC=O,0.0
CC/C=C(/C)COC=O,2.7
C/C=C/C1(C)COCO1,17.9
C=C/C=C(\C)COCO,25.3
C=C(/C=C/C)COCO,25.7
CC=C=C(C)COCO,38.0

isomer,energy
N=C1CN1C(=O)Cl,0.0
O=C(Cl)/N=C1/CN1,1.5
O/C(Cl)=N\C1=NC1,8.6
C=C1N=C(Cl)ON1,16.6

isomer,energy
CC(N)([O-])CCC#N,0.0
CC(N)(O)C[CH-]C#N,2.8
CC(N)(O)[CH-]CC#N,27.8
[CH2-]C(N)(O)CCC#N,29.1